Lowest calculated barriers found (electronic energies, gas phase; reactants and products apart; closed-shell steps only; machine-learned potential, ±0.7 kcal/mol)

NC(/C=C\Cl)=N/OC1CC1

| product | reaction energy (kcal/mol) | barrier (kcal/mol) |
|---|---|---|
| C=CCC(N)(/C=C\Cl)N=O | 5.0 | 68.7 |
| C1=CC1.NC(/C=C\Cl)N=O | 66.4 | 80.6 |


OC(Br)CCS.OC(F)C=S

| product | reaction energy (kcal/mol) | barrier (kcal/mol) |
|---|---|---|
| O[C@H](F)[C@H](S)[C@](O)(Br)CCS | -26.4 | 57.7 |


C[C@H]1CC[C@H](C)N1CS

| product | reaction energy (kcal/mol) | barrier (kcal/mol) |
|---|---|---|
| C[C@H]1CC[C@H](C)[NH+]1C[S-] | 16.2 | 27.6 |
| CC1[CH-]CC(C)[NH+]1CS | 72.1 | 76.2 |


C=C(BC)CC.O/C=C1/CCS1

| product | reaction energy (kcal/mol) | barrier (kcal/mol) |
|---|---|---|
| C=C(CC)B(C)[C@H](O)[C@@H]1CCS1 | -25.5 | 6.1 |